Calculated barriers (gas phase, no zero-point energy)

{"reactant": "C#CCCC(=S)OCC(=O)O", "reactions_kcal_mol": [{"product": "C=C=CSC(=C)OCC(=O)O", "barrier": 40.0, "error": 0.8, "type": "[3,3] sigmatropic shift"}, {"product": "C#CCCC1(S)OC=C(O)O1", "barrier": 57.4, "error": 0.8}, {"product": "O=C(O)COC1CC=C=CS1", "barrier": 68.1, "error": 0.8}, {"product": "O=C(O)COC1(S)C=C=CC1", "barrier": 79.0, "error": 2.1}, {"product": "C#CCCC1OCC(=O)OS1", "barrier": 88.0, "error": 2.1}]}